[R]CCl with dimethylborane: computed barriers for 9 substituents R (electronic energies, gas phase; reactants and products apart; lowest routes found; from a machine-learned potential, ±0.02 eV)

R = fluoromethyl: CBC.FCCCl → CB(C)C(Cl)CF.[H][H]

| R | barrier relative to R = H (eV) | reaction energy (eV) |
|---|---|---|
| acetyl | -0.02 | -0.01 |
| fluoromethyl | -0.01 | +0.06 |
| ethyl | -0.01 | +0.08 |
| H | 0.00 | +0.10 |
| methoxy | +0.05 | -0.01 |
| isopropyl | +0.15 | +0.08 |
| chloromethyl | +0.17 | +0.03 |
| chloro | +0.18 | -0.01 |
| tert-butyl | +0.28 | +0.18 |
(R = H: 1.25 eV)